Calculated reactions, lowest barriers found (gas phase, no zero-point energy; products apart)

reaction, barrier, reaction energy (kcal/mol)
CS(=O)(=O)CC(=O)OC(=O)CCO>>CS(=O)(=O)CC(=O)O.O=C=CCO,46 ± 1,28 ± 1
CS(=O)(=O)CC(=O)OC(=O)CCO>>CS(=O)(O)=CC(=O)OC(=O)CCO,54 ± 1,30 ± 1
CS(=O)(=O)CC(=O)OC(=O)CCO>>CS(=O)(=O)CC(=O)OC1(O)CCO1,61 ± 1,15 ± 1
CS(=O)(=O)CC(=O)OC(=O)CCO>>C=S(=O)(O)CC(=O)OC(=O)CCO,67 ± 1,49 ± 1
CS(=O)(=O)CC(=O)OC(=O)CCO>>C=S1(=O)CC(O)(OC(=O)CCO)O1,70 ± 1,54 ± 1
CS(=O)(=O)CC(=O)OC(=O)CCO>>CS(=O)(=O)/C=C(\O)OC(=O)CCO,72 ± 1,13 ± 1
CS(=O)(=O)CC(=O)OC(=O)CCO>>CS(=O)(=O)CC(=O)O/C(O)=C/CO,83 ± 1,17 ± 1
CS(=O)(=O)CC(=O)OC(=O)CCO>>C=O.CC(=O)OC(=O)CS(C)(=O)=O,100 ± 1,19 ± 1
CCCC(=O)OC(=O)CC1CO1>>CCC=C=O.O=C(O)CC1CO1,40 ± 1,27 ± 1
CCCC(=O)OC(=O)CC1CO1>>CCCC(=O)OC(=O)/C=C\CO,57 ± 1,-11 ± 1
CCCC(=O)OC(=O)CC1CO1>>CCCC(=O)OC(=O)CCC=O,61 ± 2,-24 ± 1
CCCC(=O)OC(=O)CC1CO1>>CCCC(=O)OC(=O)CC(C)=O,61 ± 2,-28 ± 1
CCCC(=O)OC(=O)CC1CO1>>CCCC(=O)O/C(O)=C\C1CO1,72 ± 1,15 ± 1
CC(=O)OC(=O)Cc1ccc(C(F)(F)F)cc1>>CC(=O)O.O=C=Cc1ccc(C(F)(F)F)cc1,35 ± 1,21 ± 1
C#CCC(=O)OC(=O)CS>>C#CC=C=O.O=C(O)CS,35 ± 1,22 ± 1
C#CCC(=O)OC(=O)CS>>C#CCC(=O)O.O=C=CS,39 ± 1,23 ± 1
C#CCC(=O)OC(=O)CS>>C#CCC(=O)OC1(O)CS1,41 ± 1,12 ± 1
C#CCC(=O)OC(=O)CS>>O=C1C=C=COC(CS)O1,66 ± 1,20 ± 1
C#CCC(=O)OC(=O)CS>>O=C(CS)OC1C=C=CO1,80 ± 1,50 ± 1